Calculated start, saddle point and product (gas phase, no zero-point energy; machine-learned potential, ±0.6 kcal/mol)

CCN/C(F)=C\SC → CC/N=C(\F)[CH-][SH+]C ([1,4] hydrogen shift)

Start (Å)
C 1.47 -1.11 2.18
C 0.04 -0.70 1.90
N -0.08 -0.31 0.49
C -1.30 0.03 -0.01
F -2.29 -0.74 0.48
C -1.59 0.96 -0.93
S -0.35 2.03 -1.53
C 0.21 1.13 -3.00
H 1.75 -1.96 1.55
H 2.16 -0.29 1.99
H 1.58 -1.40 3.23
H -0.25 0.13 2.55
H -0.64 -1.52 2.08
H 0.62 0.35 0.18
H -2.60 1.03 -1.30
H 1.01 1.71 -3.45
H 0.57 0.15 -2.73
H -0.61 1.04 -3.72

Saddle point (Å), 37 kcal/mol above the start
C 1.46 -1.35 1.63
C 0.10 -0.71 1.78
N -0.23 0.06 0.59
C -1.45 0.14 0.16
F -2.44 -0.58 0.73
C -1.84 0.98 -0.89
S -0.56 1.97 -1.39
C 0.48 0.99 -2.51
H 1.46 -2.05 0.80
H 2.22 -0.59 1.44
H 1.74 -1.89 2.54
H 0.10 -0.04 2.65
H -0.66 -1.47 1.98
H 0.15 1.50 -0.24
H -2.85 1.17 -1.19
H 1.43 1.50 -2.63
H 0.63 0.01 -2.06
H -0.04 0.91 -3.46

Product (Å), +35 kcal/mol from the start
C 1.38 -1.61 1.43
C 0.03 -0.95 1.67
N -0.23 0.02 0.62
C -1.42 0.25 0.24
F -2.48 -0.40 0.79
C -1.80 1.18 -0.76
S -0.61 2.11 -1.45
C 0.58 1.04 -2.29
H 1.37 -2.14 0.48
H 2.17 -0.86 1.39
H 1.61 -2.32 2.22
H 0.05 -0.43 2.63
H -0.75 -1.70 1.73
H 0.24 2.36 -0.42
H -2.82 1.46 -0.96
H 1.47 1.63 -2.50
H 0.80 0.20 -1.64
H 0.11 0.71 -3.22

Changing bonds at start, saddle and product (Å; atoms numbered as listed): N3–H14 1.01, 1.71, 2.60; S7–H14 2.59, 1.43, 1.36